Loss of acetylene, calculated barrier and reaction energy (electronic energies, gas phase; products apart; closed-shell steps only; machine-learned potential, ±0.5 kcal/mol)

barrier, reaction energy in kcal/mol
C=CC(C)(C#COC)OC | C#C.COC=C=C(C)OC | 67.9 | +28.3
C=CSC(F)=C=O | C#C.O=CC(F)=S | 59.1 | +23.4
C=CO/C(C)=C\CC | C#C.CCCC(C)=O | 59.8 | +19.4
C=CSC(=O)OCC | C#C.CCOC(O)=S | 67.4 | +43.6
C#CC(=N)NCC | C#C.CCN=C=N | 81.0 | +25.3
C#CC(=N)NCC | C#C.CCNC#N | 87.9 | +21.4